[1,4] hydrogen shift: 6 computed examples (gas phase, electronic energies; closed-shell steps only; machine-learned potential, ±0.6 kcal/mol)

(barrier, reaction energy; kcal/mol)
CN/C=C/OC(C)C | C=[NH+][CH-]COC(C)C | 51.2 | 27.1
C=CC(N=C=O)C(F)(F)F | C=C/C(=N\[C]O)C(F)(F)F | 94.0 | 53.5
C=CC(F)N=C=O | C=C/C(F)=N\[C]O | 89.4 | 49.6
CC/C=C/N[SiH3] | CCC/C=[NH+]/[SiH2-] | 62.1 | 31.6
CC(C)OC(N)=C=N | CC(C)OC(=N)[C]N | 32.0 | 4.5
C=CN(CS)C(C)N | C[CH-]/[N+](=C\S)C(C)N | 50.2 | 28.9